Isomers, calculated energies in kcal/mol (gas phase, electronic energies; best shapes found; from a machine-learned potential, ±0.6 kcal/mol)

| isomer | energy |
|---|---|
| O=C(CBr)NO | 0 |
| O/N=C(/O)CBr | 6 |
| ON/C(O)=C\Br | 22 |

---

| isomer | energy |
|---|---|
| C=C1C=C(C=S)NCO1 | 0 |
| C=C1CC(C=S)=NCO1 | 8 |
| C=NC(=C=S)CC(C)=O | 16 |
| C=C1CC(=C=S)NCO1 | 21 |
| C=NC(=C=S)CC(=C)O | 25 |

---

| isomer | energy |
|---|---|
| CC(F)(CS)COC=S | 0 |
| CC(F)(CO)C(=S)CS | 2 |
| C[C@@](F)(CO)[C@@H](S)C=S | 5 |
| C[C@@](F)(CO)[C@H]1S[C@H]1S | 5 |
| C[C@](S)(CO)[C@H](F)C=S | 9 |

---

| isomer | energy |
|---|---|
| CO[C@@]1(CO)N=NC[C@@H]1C | 0 |
| CO[C@@]1(CO)N=[NH+][CH-][C@@H]1C | 17 |
| CO[C@@]1(C[O-])[NH+]=NC[C@@H]1C | 48 |

---

| isomer | energy |
|---|---|
| CCC1(C)CC=C(O)O1 | 0 |
| CCC1(C)C/C(=C\O)O1 | 26 |
| CCC(C)(O)CC#CO | 38 |

---

| isomer | energy |
|---|---|
| C=C(O)C(F)(C#N)OC=N | 0 |
| N#C[C@](O)(F)[C@H]1CC=NO1 | 8 |
| N#C[C@@]1(F)O[C@@H]2C[C@H]1ON2 | 18 |
| N#C[C@]1(F)C=C[C@H](NO)O1 | 24 |
| N=C1N2O[C@@H]3C[C@H]2O[C@]13F | 42 |

---

| isomer | energy |
|---|---|
| CC(=O)C1BSCC1=S | 0 |
| CC(=O)[BH-]1C2C(=S)C[S+]12 | 34 |
| CC(=O)BC1=C(S)CS1 | 46 |
| C=[S+][BH-](C=C=S)C(C)=O | 52 |
| CC(=O)B1C2C([S-])C[S+]12 | 85 |

---

| isomer | energy |
|---|---|
| N=C1C=CS(F)=N1 | 0 |
| N=C1N=S=CC1F | 1 |
| N=c1ccsn1F | 30 |
| N=C1C(C=S)N1F | 63 |
| N=C1C2[CH-][S+](F)N12 | 64 |
| FN1N/C1=C/C=S | 72 |

---

| isomer | energy |
|---|---|
| CCOC1(Cl)C=C(CO)NC1 | 0 |
| CCOC(=C=C(Cl)CN)CO | 31 |
| CCOC(Cl)(C#CCO)CN | 31 |

---

| isomer | energy |
|---|---|
| C#CCCC(=O)NO | 0 |
| C=C1CC1C(=O)NO | 5 |
| C#CC/C=C(\O)NO | 23 |